Easiest reactions found, calculated (gas phase, no zero-point energy; reactants and products apart; closed-shell steps only)

reaction, reaction energy, barrier (kcal/mol)
CCB(O)O>>CC.O=BO  24.0 ± 0.3  66.6 ± 0.3
CCB(O)O>>C=C.OBO  35.2 ± 0.3  71.4 ± 0.4
CCB(O)O>>C=C.O=BO.[H][H]  63.4 ± 0.4  92.5 ± 0.4
CCB(O)O>>CC1OB1O.[H][H]  66.5 ± 0.3  107.1 ± 0.4
CCB(O)O>>C.OB1CO1  54.0 ± 0.3  108.2 ± 0.3
O=C(Cl)c1nnco1.O=C1CC=CP1>>O=C1C[C@@H]([C@@](O)(Cl)c2nnco2)C=P1  -17.0 ± 1.0  27.3 ± 1.0
O=C(Cl)c1nnco1.O=C1CC=CP1>>O=C1C=C[C@@H]([C@](O)(Cl)c2nnco2)P1  -18.4 ± 1.0  30.4 ± 1.0
O=C(Cl)c1nnco1.O=C1CC=CP1>>O=C1C=C[C@@H]([C@@](O)(Cl)c2nnco2)P1  -17.9 ± 1.0  32.6 ± 1.0
O=C(Cl)c1nnco1.O=C1CC=CP1>>O=C1C=C[C@@H]([C@]2(C(=O)Cl)NN=CO2)P1  -10.8 ± 1.0  33.3 ± 1.0
O=C(Cl)c1nnco1.O=C1CC=CP1>>O=C1C[C@@H]2[C@@H](OC(Cl)=C3OC=NN32)P1  9.2 ± 1.0  38.9 ± 1.0
O=C(Cl)c1nnco1.O=C1CC=CP1>>O=C1C=C[C@@H](N2N=CO[C@H]2C(=O)Cl)P1  -3.2 ± 1.0  45.5 ± 1.0
O=C(Cl)c1nnco1.O=C1CC=CP1>>Cl.O=C1CC=CP1C(=O)c1nnco1  -6.1 ± 1.0  45.7 ± 1.0